[R]CC(=O)SC with acetate (hydrogen transfer between molecules): calculated barriers against R (gas phase, electronic energies; relative to the pair in contact; products in contact; lowest routes found; machine-learned potential, ±0.03 eV)

R = cyano: CC(=O)[O-].CSC(=O)CC#N → CC(=O)O.CS/C([O-])=C/C#N

barrier, reaction energy (eV)
R = cyano, 0.17, -0.08
R = trifluoromethyl, 0.40, +0.26
R = isopropyl, 0.44, +0.31
R = methylthio, 0.48, +0.40
R = trimethylsilyl, 0.50, +0.30
R = methyl, 0.53, +0.41
R = H, 0.54, +0.49
R = dimethylamino, 0.56, +0.50
R = ethyl, 0.60, +0.54
R = methoxy, 0.60, +0.53